Computed reactant, transition state and product (gas phase, electronic energies; from a machine-learned potential, ±3 kJ/mol)

C=C(C)[C@@]1(C)SC[C@@H]2C[C@@]21Cl → CC(C)=C(C)[C@@]1(Cl)C[C@H]1C=S

Reactant (Å):
C -0.918 1.886 0.417
C -1.212 0.585 0.345
C -2.640 0.120 0.345
C -0.161 -0.496 0.167
C -0.483 -1.780 0.922
S -0.104 -0.861 -1.640
C 1.061 0.498 -1.951
C 1.945 0.576 -0.728
C 2.430 -0.728 -0.144
C 1.255 -0.022 0.463
Cl 1.521 0.629 2.078
H -1.712 2.617 0.483
H 0.096 2.255 0.432
H -2.870 -0.459 1.241
H -2.843 -0.515 -0.519
H -3.315 0.973 0.310
H -1.426 -2.212 0.595
H -0.550 -1.569 1.989
H 0.306 -2.511 0.757
H 1.612 0.258 -2.859
H 0.518 1.431 -2.093
H 2.556 1.458 -0.596
H 3.339 -0.683 0.436
H 2.258 -1.638 -0.698

Transition state (Å), 188 kJ/mol above it:
C -0.679 1.795 -0.110
C -1.126 0.500 0.283
C -2.584 0.150 0.352
C -0.128 -0.555 0.267
C -0.465 -1.873 0.923
S -0.061 -0.830 -1.680
C 0.975 0.509 -1.829
C 1.954 0.535 -0.713
C 2.454 -0.778 -0.133
C 1.300 -0.083 0.505
Cl 1.569 0.603 2.105
H -1.461 2.529 -0.281
H 0.156 2.205 0.454
H -2.869 -0.128 1.371
H -2.846 -0.685 -0.298
H -3.190 1.006 0.063
H -1.420 -2.261 0.572
H -0.527 -1.733 2.003
H 0.309 -2.608 0.710
H 1.135 0.964 -2.793
H -0.057 1.554 -1.157
H 2.571 1.412 -0.580
H 3.385 -0.736 0.413
H 2.265 -1.681 -0.694

Product (Å), at +62 kJ/mol:
C -0.879 1.882 -0.200
C -1.137 0.471 0.233
C -2.588 0.060 0.233
C -0.166 -0.382 0.597
C -0.431 -1.785 1.063
S 0.515 -0.969 -2.573
C 1.381 0.276 -2.001
C 2.048 0.348 -0.698
C 2.327 -0.902 0.108
C 1.269 0.018 0.588
Cl 1.732 1.033 1.970
H -1.455 2.568 0.424
H 0.166 2.169 -0.135
H -2.970 -0.051 1.249
H -2.737 -0.887 -0.283
H -3.197 0.813 -0.266
H -1.473 -1.934 1.330
H 0.179 -2.013 1.939
H -0.174 -2.508 0.286
H 1.478 1.173 -2.609
H -1.222 2.023 -1.227
H 2.746 1.166 -0.580
H 3.259 -0.934 0.650
H 1.989 -1.823 -0.349

Changing bonds at start, saddle and product (Å; atoms numbered as listed): C4–S6 1.84, 1.97, 3.29; C7–H21 1.09, 1.62, 3.23; C1–H21 2.93, 1.24, 1.09


CSC1=CCONC1=O → CSC1=CCON=C1O ([1,3] hydrogen shift)

Reactant (Å):
C 1.137 -1.280 2.256
S 0.946 0.479 1.897
C 0.154 0.450 0.332
C -0.892 1.249 0.068
C -1.486 1.285 -1.304
O -1.278 0.040 -1.947
N 0.124 -0.157 -2.010
C 0.770 -0.316 -0.791
O 1.814 -0.928 -0.721
H 0.171 -1.779 2.252
H 1.556 -1.326 3.258
H 1.817 -1.740 1.548
H -1.310 1.879 0.843
H -1.058 2.095 -1.904
H -2.567 1.404 -1.260
H 0.309 -0.900 -2.668

Transition state (Å), 189 kJ/mol above it:
C 1.199 -1.293 2.145
S 0.866 0.470 1.946
C 0.072 0.492 0.389
C -0.979 1.281 0.098
C -1.494 1.349 -1.316
O -1.447 0.070 -1.949
N -0.134 -0.406 -1.849
C 0.569 -0.266 -0.755
O 1.676 -0.885 -0.963
H 0.271 -1.855 2.195
H 1.730 -1.386 3.088
H 1.825 -1.651 1.333
H -1.435 1.901 0.858
H -0.913 2.069 -1.904
H -2.543 1.630 -1.340
H 0.944 -1.066 -2.124

Product (Å), at +26 kJ/mol:
C 1.022 -1.369 2.047
S 0.962 0.421 1.818
C 0.095 0.529 0.297
C -0.981 1.311 0.131
C -1.554 1.372 -1.251
O -1.508 0.083 -1.845
N -0.194 -0.415 -1.934
C 0.540 -0.178 -0.907
O 1.804 -0.644 -0.919
H 0.019 -1.786 2.052
H 1.483 -1.530 3.018
H 1.630 -1.833 1.275
H -1.412 1.866 0.952
H -1.005 2.086 -1.878
H -2.608 1.639 -1.245
H 1.917 -1.100 -1.762

Bond lengths, start to saddle to product (Å; atoms in order): N7–H16 1.01, 1.29, 2.23; O9–H16 2.46, 1.38, 0.97


C=C(C)C(C)(C)N(C)O → C=NO.CC(C)=C(C)C

Reactant (Å):
C 1.650 -0.961 1.041
C 0.859 0.057 0.691
C 0.747 1.259 1.589
C 0.045 0.053 -0.601
C 0.372 -1.140 -1.498
C 0.321 1.318 -1.408
N -1.428 -0.028 -0.366
C -1.810 -1.024 0.625
O -1.905 1.224 0.177
H 2.206 -0.924 1.969
H 1.778 -1.841 0.430
H -0.292 1.495 1.813
H 1.176 2.143 1.115
H 1.282 1.083 2.520
H -0.234 -1.074 -2.400
H 1.423 -1.115 -1.779
H 0.172 -2.097 -1.023
H -0.285 1.309 -2.314
H 0.090 2.218 -0.848
H 1.373 1.342 -1.693
H -1.423 -1.993 0.323
H -1.434 -0.788 1.623
H -2.894 -1.074 0.654
H -2.515 1.519 -0.502

Transition state (Å), 191 kJ/mol above it:
C 0.828 -1.026 1.375
C 0.841 0.174 0.641
C 0.847 1.473 1.408
C 0.443 0.149 -0.694
C 0.650 -1.051 -1.575
C 0.299 1.426 -1.471
N -1.622 -0.250 -0.338
C -1.691 -1.295 0.527
O -2.123 0.884 0.358
H 1.029 -0.974 2.439
H 1.145 -1.952 0.914
H -0.160 1.889 1.483
H 1.485 2.216 0.931
H 1.223 1.315 2.417
H -0.137 -1.095 -2.327
H 1.608 -0.965 -2.093
H 0.649 -1.992 -1.032
H -0.423 1.286 -2.276
H -0.022 2.257 -0.848
H 1.252 1.704 -1.928
H -1.646 -2.254 0.025
H -0.566 -1.289 1.233
H -2.427 -1.204 1.318
H -2.210 1.534 -0.345

Product (Å), at +19 kJ/mol:
C 0.793 -1.093 1.592
C 0.767 0.163 0.767
C 0.519 1.382 1.611
C 0.891 0.186 -0.570
C 1.109 -1.033 -1.423
C 0.762 1.431 -1.403
N -2.308 -0.223 -0.852
C -2.590 -1.216 -0.110
O -2.489 0.976 -0.157
H 1.640 -1.081 2.280
H 0.843 -2.006 1.007
H -0.526 1.411 1.930
H 0.743 2.318 1.109
H 1.129 1.338 2.516
H 0.215 -1.230 -2.020
H 1.926 -0.854 -2.125
H 1.349 -1.929 -0.859
H -0.026 1.283 -2.147
H 0.528 2.323 -0.830
H 1.682 1.619 -1.962
H -2.489 -2.192 -0.557
H -0.108 -1.142 2.210
H -2.912 -1.097 0.919
H -2.172 1.631 -0.784

Changing bonds at start, saddle and product (Å; atoms numbered as listed): C4–N7 1.49, 2.13, 3.24; C8–H22 1.09, 1.33, 3.40; C1–H22 3.14, 1.43, 1.09